Computed reactant, transition state and product (gas phase, no zero-point energy; ±0.03 eV)

CC(C[SiH3])OC(=O)CC(F)(F)F → C[C@H]1C[SiH2]O[C@H](CC(F)(F)F)O1

Reactant (Å):
C 1.140 -1.051 1.725
C 0.592 -0.792 0.343
O 1.184 -0.966 -0.689
O -0.654 -0.312 0.446
C -1.318 0.056 -0.793
C -2.762 -0.358 -0.629
C -1.149 1.550 -1.019
C 2.443 -1.807 1.734
F 3.426 -1.139 1.138
F 2.821 -2.024 3.003
F 2.334 -2.998 1.146
Si 0.604 2.200 -1.224
H 1.299 -0.092 2.218
H 0.412 -1.606 2.311
H -0.846 -0.507 -1.597
H -3.215 0.166 0.212
H -2.839 -1.431 -0.455
H -3.320 -0.111 -1.531
H -1.705 1.820 -1.921
H -1.625 2.086 -0.194
H 1.409 1.927 -0.016
H 1.255 1.605 -2.403
H 0.519 3.664 -1.400

Transition state (Å), 1.95 eV above it:
C 1.325 -0.603 1.656
C 0.583 -0.236 0.385
O 1.136 -0.277 -0.775
O -0.716 -0.450 0.501
C -1.471 -0.194 -0.731
C -2.917 -0.418 -0.368
C -1.155 1.203 -1.254
C 2.559 -1.436 1.401
F 3.508 -0.761 0.759
F 3.074 -1.828 2.575
F 2.286 -2.536 0.698
Si 0.679 1.570 -1.078
H 1.638 0.293 2.186
H 0.659 -1.174 2.298
H -1.127 -0.937 -1.449
H -3.233 0.300 0.386
H -3.072 -1.425 0.015
H -3.534 -0.283 -1.255
H -1.481 1.256 -2.295
H -1.719 1.952 -0.694
H 0.657 1.363 0.532
H 1.536 1.461 -2.282
H 0.788 3.041 -0.802

Product (Å), at -0.74 eV:
C 1.294 -0.409 1.885
C 0.536 0.321 0.793
O 1.376 0.576 -0.305
O -0.579 -0.462 0.458
C -1.216 -0.201 -0.802
C -2.648 -0.660 -0.648
C -1.098 1.266 -1.231
C 2.158 -1.560 1.424
F 3.278 -1.146 0.828
F 2.535 -2.288 2.490
F 1.537 -2.387 0.583
Si 0.726 1.622 -1.411
H 1.951 0.285 2.404
H 0.571 -0.802 2.596
H -0.718 -0.825 -1.553
H -3.156 -0.047 0.096
H -2.681 -1.698 -0.325
H -3.173 -0.570 -1.598
H -1.637 1.402 -2.169
H -1.577 1.909 -0.490
H 0.187 1.278 1.206
H 1.261 1.257 -2.731
H 1.077 3.021 -1.091

Changing bonds at start, saddle and product (Å; atoms numbered as listed): Si12-H21 1.48, 1.62, 2.69; C2-H21 2.86, 1.61, 1.10; O3-Si12 3.26, 1.93, 1.66


C=CCC(=O)OC(C)C[SiH3] → C=CC[C@@H]1O[SiH2]C[C@@H](C)O1

Reactant (Å):
C 0.839 0.829 -1.812
C 0.544 0.539 -0.362
O 0.921 1.230 0.552
O -0.187 -0.575 -0.215
C -0.531 -0.952 1.144
C -0.450 -2.461 1.190
C -1.918 -0.425 1.474
C 2.318 0.925 -2.040
C 2.968 0.208 -2.954
Si -2.170 1.438 1.441
H 0.367 1.789 -2.030
H 0.392 0.068 -2.446
H 0.211 -0.506 1.804
H 0.553 -2.801 0.940
H -0.697 -2.809 2.192
H -1.155 -2.902 0.487
H -2.642 -0.884 0.795
H -2.180 -0.770 2.479
H 2.853 1.617 -1.403
H 4.035 0.306 -3.087
H 2.446 -0.491 -3.594
H -1.910 1.987 0.096
H -1.314 2.110 2.433
H -3.586 1.701 1.774

Transition state (Å), 1.79 eV above it:
C 0.472 1.161 -1.676
C 0.062 0.652 -0.323
O 0.329 1.322 0.752
O -0.021 -0.666 -0.258
C -0.302 -1.178 1.084
C -0.424 -2.672 0.926
C -1.545 -0.491 1.645
C 1.972 1.144 -1.769
C 2.644 0.408 -2.650
Si -1.530 1.339 1.214
H 0.098 2.180 -1.768
H 0.025 0.538 -2.448
H 0.563 -0.918 1.694
H 0.485 -3.095 0.503
H -0.600 -3.123 1.901
H -1.262 -2.915 0.276
H -2.444 -0.946 1.226
H -1.565 -0.653 2.724
H 2.501 1.771 -1.062
H 3.723 0.429 -2.688
H 2.131 -0.231 -3.356
H -1.486 1.087 -0.388
H -1.144 2.314 2.263
H -2.975 1.717 1.036

Product (Å), at -0.74 eV:
C 0.395 0.985 -1.930
C -0.428 0.620 -0.712
O -0.204 1.570 0.314
O -0.063 -0.679 -0.322
C -0.350 -1.077 1.024
C -0.442 -2.586 1.003
C -1.609 -0.403 1.582
C 1.859 1.066 -1.635
C 2.789 0.414 -2.330
Si -1.266 1.432 1.574
H 0.027 1.950 -2.285
H 0.203 0.244 -2.707
H 0.506 -0.783 1.642
H 0.457 -3.010 0.559
H -0.548 -2.970 2.017
H -1.302 -2.900 0.413
H -2.471 -0.665 0.963
H -1.804 -0.783 2.585
H 2.149 1.705 -0.812
H 3.839 0.509 -2.097
H 2.519 -0.235 -3.154
H -1.497 0.632 -0.972
H -0.572 1.896 2.786
H -2.480 2.243 1.352

Changing bonds at start, saddle and product (Å; atoms numbered as listed): Si10-H22 1.48, 1.62, 2.68; C2-H22 2.89, 1.61, 1.10; O3-Si10 3.22, 1.92, 1.65


C[C@@H](C(=S)S)[C@]1(N[SiH3])CS1 → CC(C(=S)S)/C(CS)=N\[SiH3]

Reactant (Å):
C -1.346 0.513 -1.298
C -0.337 -0.414 -0.625
C 0.292 -1.385 -1.612
S 0.705 -0.992 -3.138
S 0.525 -3.023 -1.086
C 0.695 0.411 0.147
N 0.124 1.023 1.293
Si -0.761 0.144 2.493
C 1.738 1.151 -0.582
S 2.421 -0.284 0.304
H -1.807 1.158 -0.553
H -2.119 -0.070 -1.795
H -0.851 1.127 -2.048
H -0.874 -1.021 0.112
H 0.148 -2.865 0.192
H 0.695 1.778 1.642
H -0.750 0.977 3.705
H -2.150 -0.084 2.051
H -0.156 -1.180 2.758
H 2.016 2.120 -0.187
H 1.761 1.064 -1.661

Transition state (Å), 1.15 eV above it:
C -1.231 0.960 -1.548
C -0.593 -0.165 -0.736
C 0.009 -1.274 -1.605
S 0.255 -1.144 -3.203
S 0.393 -2.771 -0.812
C 0.477 0.412 0.146
N 0.391 0.374 1.450
Si -0.730 -0.351 2.604
C 1.663 1.075 -0.440
S 3.065 0.236 0.381
H -1.655 1.707 -0.877
H -2.022 0.554 -2.174
H -0.499 1.436 -2.195
H -1.357 -0.638 -0.117
H 0.158 -2.388 0.453
H 1.351 0.621 1.800
H -0.917 0.638 3.669
H -1.996 -0.656 1.924
H -0.099 -1.576 3.116
H 1.637 2.143 -0.204
H 1.667 0.950 -1.520

Product (Å), at 0.04 eV:
C -1.145 1.172 -1.448
C -0.648 -0.093 -0.755
C -0.177 -1.168 -1.722
S -0.072 -0.991 -3.334
S 0.277 -2.696 -1.020
C 0.455 0.235 0.256
N 0.347 0.098 1.509
Si -0.906 -0.485 2.546
C 1.707 0.826 -0.359
S 3.177 0.741 0.683
H -1.449 1.901 -0.697
H -1.999 0.939 -2.079
H -0.377 1.608 -2.081
H -1.475 -0.532 -0.191
H 0.070 -2.381 0.269
H 2.486 0.765 1.830
H -1.082 0.510 3.614
H -2.215 -0.724 1.893
H -0.424 -1.761 3.103
H 1.487 1.865 -0.610
H 1.934 0.316 -1.294

Bond lengths, start to saddle to product (Å; atoms in order): C6-S10 1.87, 2.60, 2.80; N7-H16 1.01, 1.05, 2.26; S10-H16 3.00, 2.26, 1.34